Calculated reaction path (gas phase, electronic energies; ±0.6 kcal/mol)

C=CC1=NC(CN)NS1 → C=Cc1ncns1.[CH2-][NH3+]

18
reactant, positions in Å
C 2.37 -1.39 -2.07
C 1.99 -1.61 -0.81
C 0.74 -1.09 -0.26
N -0.12 -0.40 -0.91
C -1.18 0.07 -0.04
C -0.89 1.51 0.36
N -1.90 1.96 1.32
N -1.26 -0.84 1.14
S 0.34 -1.43 1.41
H 3.29 -1.79 -2.45
H 1.74 -0.81 -2.74
H 2.61 -2.19 -0.14
H -2.14 0.01 -0.56
H 0.08 1.53 0.85
H -0.82 2.12 -0.55
H -1.61 2.81 1.77
H -2.78 2.16 0.85
H -1.54 -0.26 1.93

18
transition state, 51.7 kcal/mol above the reactant
C 2.54 -1.43 -1.83
C 2.07 -1.60 -0.59
C 0.69 -1.25 -0.23
N -0.22 -0.83 -1.05
C -1.37 -0.56 -0.34
C -1.09 1.87 -0.02
N -1.58 1.75 1.40
N -1.43 -0.91 0.95
S 0.11 -1.38 1.39
H 3.56 -1.70 -2.07
H 1.91 -1.03 -2.61
H 2.69 -1.99 0.20
H -2.28 -0.34 -0.88
H -0.00 1.95 0.03
H -1.51 2.78 -0.43
H -1.00 2.17 2.12
H -2.51 2.15 1.48
H -1.66 0.72 1.60

18
product, 46.8 kcal/mol relative to the reactant
C 2.89 -2.41 -1.92
C 2.52 -2.24 -0.65
C 1.41 -1.37 -0.28
N 0.65 -0.70 -1.11
C -0.27 0.00 -0.40
C -2.41 2.42 0.02
N -2.45 1.83 1.45
N -0.27 -0.08 0.92
S 0.95 -1.10 1.35
H 3.72 -3.06 -2.18
H 2.37 -1.90 -2.72
H 3.04 -2.75 0.15
H -1.01 0.65 -0.87
H -1.53 3.07 0.05
H -3.28 3.09 -0.01
H -2.42 2.48 2.23
H -3.31 1.29 1.54
H -1.68 1.16 1.54

Changing bonds at start, saddle and product (Å; atoms numbered as listed): C5–C6 1.53, 2.47, 3.26; N8–H18 1.02, 1.77, 1.98; N7–H18 2.33, 1.05, 1.02


CC(N)(N=O)ON → C/C(N)=N\O.N=O

14
reactant, positions in Å
C 0.16 0.50 -1.15
C 0.44 -0.14 0.19
N 1.63 -0.90 0.18
N 0.62 0.84 1.33
O 0.01 1.87 1.18
O -0.63 -0.97 0.67
N -1.94 -0.40 0.67
H 1.04 1.05 -1.46
H -0.05 -0.27 -1.88
H -0.67 1.20 -1.10
H 1.57 -1.66 -0.49
H 1.79 -1.29 1.10
H -2.14 -0.13 -0.29
H -1.90 0.45 1.23

14
transition state, 25.9 kcal/mol above the reactant
C 0.27 0.23 -1.40
C 0.78 0.08 -0.01
N 1.83 -0.75 0.18
N 0.43 0.80 1.05
O -0.58 1.63 0.82
O -1.26 -1.00 0.68
N -2.11 -0.10 0.91
H 1.06 0.60 -2.04
H -0.07 -0.74 -1.77
H -0.56 0.93 -1.42
H 2.01 -1.45 -0.51
H 2.10 -0.93 1.13
H -1.61 0.95 0.64
H -2.37 -0.10 1.91

14
product, 0.3 kcal/mol relative to the reactant
C 0.93 1.01 -1.53
C 0.82 0.20 -0.28
N 2.00 -0.12 0.38
N -0.28 -0.15 0.26
O -1.37 0.38 -0.47
O -3.27 -1.78 2.45
N -2.59 -1.03 1.77
H 1.97 1.11 -1.83
H 0.35 0.55 -2.32
H 0.51 2.00 -1.36
H 2.76 -0.37 -0.23
H 1.87 -0.80 1.12
H -2.12 -0.01 -0.01
H -1.67 -0.87 2.24

Bond lengths, start to saddle to product (Å; atoms in order): C2–O6 1.44, 2.41, 5.30; N7–H13 1.01, 1.19, 2.11; O5–H13 3.28, 1.25, 0.96


C=C=N/C(N)=N/C(=C)CC → C=C=NC(=N)/N=C(\C)CC ([1,5] hydrogen shift)

21
reactant, positions in Å
C -2.24 0.93 3.00
C -2.06 0.02 2.08
N -2.00 -0.87 1.24
C -0.86 -0.98 0.38
N -1.06 -1.96 -0.54
N 0.16 -0.24 0.54
C 1.27 -0.36 -0.32
C 1.95 -1.50 -0.51
C 1.67 0.94 -0.95
C 0.58 1.52 -1.84
H -2.73 1.86 2.75
H -1.88 0.76 4.00
H -2.01 -2.24 -0.70
H -0.40 -2.03 -1.29
H 1.66 -2.42 -0.01
H 2.83 -1.51 -1.12
H 2.59 0.79 -1.52
H 1.90 1.64 -0.14
H -0.34 1.68 -1.26
H 0.88 2.48 -2.26
H 0.35 0.85 -2.66

21
transition state, 30.2 kcal/mol above the reactant
C -2.46 1.04 2.66
C -2.23 0.05 1.84
N -2.12 -0.91 1.09
C -0.88 -1.20 0.46
N -0.79 -2.34 -0.18
N 0.06 -0.25 0.47
C 1.09 -0.39 -0.36
C 1.49 -1.61 -0.95
C 1.73 0.92 -0.77
C 0.77 1.80 -1.56
H -2.77 2.00 2.25
H -2.31 0.93 3.72
H -1.70 -2.77 -0.32
H 0.25 -2.15 -1.01
H 1.67 -2.44 -0.28
H 2.22 -1.53 -1.75
H 2.64 0.72 -1.34
H 2.02 1.43 0.15
H -0.13 1.99 -0.97
H 1.24 2.75 -1.80
H 0.48 1.32 -2.49

21
product, 0.5 kcal/mol relative to the reactant
C -2.88 1.09 2.14
C -2.44 0.02 1.55
N -2.14 -1.03 0.98
C -0.78 -1.45 0.84
N -0.44 -2.67 0.92
N 0.13 -0.41 0.67
C 0.89 -0.38 -0.36
C 0.88 -1.36 -1.49
C 1.87 0.76 -0.46
C 1.34 1.86 -1.38
H -2.97 2.01 1.58
H -3.13 1.07 3.19
H -1.27 -3.24 1.12
H -0.05 -1.92 -1.55
H 1.68 -2.08 -1.33
H 1.07 -0.85 -2.43
H 2.81 0.37 -0.83
H 2.03 1.16 0.54
H 0.42 2.27 -0.99
H 2.07 2.66 -1.47
H 1.15 1.47 -2.38

Changing bonds at start, saddle and product (Å; atoms numbered as listed): N5–H14 1.00, 1.34, 2.62; C8–H14 2.53, 1.36, 1.09